Calculated barriers (gas phase, no zero-point energy; relative to separate molecules; closed-shell steps only; machine-learned potential)

**CC1=C(N)NC(=O)C1(C)O**

| product | barrier (kcal/mol) |
|---|---|
| CC1=C([NH3+])N=C([O-])C1(C)O | 58 ± 1 |
| CC(=C=N)C(C)(O)C(N)=O | 69 ± 1 |
| CC1=C([NH-])[NH2+]C(=O)C1(C)O | 71 ± 1 |
| C[C@]12O[C@@]1(C)C(=O)N[C@@H]2N | 83 ± 1 |


**CCN(C#N)CC**

| product | barrier (kcal/mol) |
|---|---|
| C=C.CCN=C=N | 56 ± 1 |
| C=C.CCNC#N | 78 ± 1 |
| CCC1=NN1CC | 83 ± 2 |
| C.C=[N+](C#N)[CH-]C | 95 ± 1 |
| CCN1C(=N)C1C | 109 ± 1 |


**C1SCC12CS2.FC1=C(S)CO1**

| product | barrier (kcal/mol) |
|---|---|
| FC1(CC2([S-])CSC2)OCC1=[SH+] | 53 ± 2 |


**B[C@]1(F)CN[C@@]1(C)CCC**

| product | barrier (kcal/mol) |
|---|---|
| CCCC1(C)[NH+]2CC21[BH2-]F | 8 ± 1 |
| CCC[C@]1(C)NCB[C@@H]1F | 15 ± 1 |
| B/C(F)=C(\C)CCC.C=N | 69 ± 2 |


**C=CCB(C)NN**

| product | barrier (kcal/mol) |
|---|---|
| CC1CB(NN)C1 | 66 ± 2 |
| C=C=C.CBNN | 73 ± 1 |


**C#CC(C)=C=C(N)OC**

| product | barrier (kcal/mol) |
|---|---|
| C=C1C(C)=C1C(=N)OC | 38 ± 1 |
| C#C/C(C)=C\C(=N)OC | 43 ± 1 |